Calculated barriers (electronic energies, gas phase; relative to separate molecules; ±0.4 kcal/mol)

Start: C/N=C/CO

| product | barrier (kcal/mol) | kind |
|---|---|---|
| CNCC=O | 40.1 |  |
| CNC1CO1 | 47.6 |  |
| CN/C=C/O | 69.6 | [1,3] hydrogen shift |
| C=O.[C-]#[N+]C.[H][H] | 84.5 |  |
| C=C=NC.O | 85.1 | loss of water |
| C=N/C=C\O.[H][H] | 86.1 | loss of hydrogen |
| C=CN=C.O | 95.0 | loss of water |
| C/N=C/C=O.[H][H] | 97.2 | loss of hydrogen |
| C=NC.C=O | 100.8 | loss of formaldehyde |

Start: C=NCC(C)C.S

| product | barrier (kcal/mol) | kind |
|---|---|---|
| CC(C)CNCS | 22.1 | addition |